Reactions found by calculation (electronic energies, gas phase; products apart; closed-shell steps only; ±3 kJ/mol)

C[O:1][N:2]1CNCC[CH:3]1P → C[OH:1].P[C:3]1=[N:2]CNCC1 (loss of methanol): broken O1–N2, C3–H4; formed O1–H4; activation energy 253 kJ/mol, ΔE -79 kJ/mol

C[O:1][N:2]1CNCC[CH:3]1[PH2:4] → C1C[CH:3]=[N:2]CN1.C[O:1][PH2:4] (fragmentation): broken O1–N2, C3–P4; formed O1–P4; activation energy 256 kJ/mol, ΔE -97 kJ/mol

C[O:1][N:2]1C(P)CCN[CH2:3]1 → C[OH:1].PC1CCN[CH:3]=[N:2]1 (loss of methanol): broken O1–N2, C3–H4; formed O1–H4; activation energy 269 kJ/mol, ΔE -111 kJ/mol

CON1C[NH:1][CH2:2][CH2:3]C1P → CON(C[NH2:1])C(P)[CH:3]=[CH2:2] (rearrangement): broken N1–C2, C3–H4; formed N1–H4; activation energy 330 kJ/mol, ΔE 82 kJ/mol